Lowest calculated barriers found (electronic energies, gas phase; relative to the pair in contact; products in contact; from a machine-learned potential)

product, reaction energy, barrier (kcal/mol)

C[O-].c1coc(C2CO2)c1
CO.c1coc([C-]2CO2)c1	6 ± 1	8 ± 1
COCC([O-])c1ccco1	-27 ± 1	9 ± 1
CO[C@@H]1[CH-]C=C([C@@H]2CO2)O1	12 ± 1	17 ± 1
COC1C=CO/C1=C\C[O-]	-1 ± 1	24 ± 1
[CH2-]OC(OC)c1ccco1	20 ± 1	59 ± 2

---

C[O-].Fc1ccc(C2CO2)cc1
COCC([O-])c1ccc(F)cc1	-26 ± 1	10 ± 1
CO.Fc1ccc([C-]2CO2)cc1	9 ± 1	10 ± 1
CO.[O-]/C=C\c1ccc(F)cc1	-48 ± 1	47 ± 2
COc1ccc(F)cc1.[CH-]1CO1	37 ± 1	55 ± 1